Computed reactions, easiest found (gas phase, electronic energies; reactants and products apart; closed-shell steps only)

reaction, reaction energy, barrier (kcal/mol)
N=c1o[nH][nH]oo1.O=C=C1CCO1 -> N#N.O=C(O)NC1(C(=O)O)CCO1 | -254 ± 1 | 18 ± 1
CCCOC(=O)CNC -> C=CC.CNCC(=O)O | +16 ± 1 | 55 ± 1
CCCOC(=O)CNC -> CCCOC1(O)CN1C | +36 ± 1 | 70 ± 1
CCCOC(=O)CNC -> CCCO/C(O)=C\NC | +28 ± 1 | 76 ± 1
CC(Cl)=C=CO/C(C)=C\Cl -> C#C[C@](C)(Cl)[C@@H](Cl)C(C)=O | -16 ± 1 | 35 ± 1
CC(Cl)=C=CO/C(C)=C\Cl -> CC#CC(Cl)O/C(C)=C\Cl | +1 ± 1 | 42 ± 1
CB1C=C1N.CC1=CC1(O)O -> C=C(N)B(C)OC1(O)C=C1C | -57 ± 1 | 21 ± 1
CB1C=C1N.CC1=CC1(O)O -> C[B-]12[OH+]C3(O)CC3(C)C1C2=N | -24 ± 1 | 47 ± 1
C=COC1=C(N)CC1=S -> C=COC(=C=S)C(=C)N | +15 ± 1 | 31 ± 1
C=COC1=C(N)CC1=S -> C=COC1=C(S)CC1=N | +7 ± 1 | 66 ± 1
C=COC1=C(N)CC1=S -> N[C@]12CC3=C1O[C@H](C2)S3 | +36 ± 1 | 68 ± 1
C=COC1=C(N)CC1=S -> C#C.NC1CC(=S)C1=O | +37 ± 1 | 71 ± 1
C=COC1=C(N)CC1=S -> C=COC1=C(N)C=C1S | +47 ± 1 | 75 ± 1
C=COC1=C(N)CC1=S -> C=COC(=C=N)C(C)=S | +14 ± 1 | 92 ± 1
CC1(C)C[C@]2(Br)C(=N)[C@@H](O)[C@H]12 -> CC(C)(/C=C/O)CC(Br)=C=N | +6 ± 1 | 31 ± 1
CC1(C)C[C@]2(Br)C(=N)[C@@H](O)[C@H]12 -> C=C(Br)C(=N)C(O)C=C(C)C | -8 ± 1 | 42 ± 2
CC1(C)C[C@]2(Br)C(=N)[C@@H](O)[C@H]12 -> CC1(C)C[C@@H](Br)[C@@H]1[C@H](O)C#N | -19 ± 1 | 83 ± 1
C=CN(N)C(C)(C)C#N -> C/C=N\N.C=C(C)C#N | +9 ± 1 | 51 ± 1
C=CN(N)C(C)(C)C#N -> C=CN=N.CC(C)=C=N | +41 ± 1 | 51 ± 1
C=CN(N)C(C)(C)C#N -> C=C=NN.CC(C)=C=N | +49 ± 1 | 74 ± 1
C=CN(N)C(C)(C)C#N -> C=C=NC(C)(C)C#N.N | -3 ± 1 | 78 ± 1
C=CN(N)C(C)(C)C#N -> C=CN1NC(=N)C1(C)C | +12 ± 1 | 90 ± 1
O=C1CC1OC(F)=S -> C=CC(=O)OC(F)=S | -35 ± 1 | 27 ± 1
O=C1CC1OC(F)=S -> O=C(F)S.O=C1C=C1 | +5 ± 1 | 36 ± 1
O=C1CC1OC(F)=S -> O=C(F)SOC1=CC1 | +20 ± 1 | 54 ± 1
CN1COCCN1C#N -> C=NCOCCN=C=N | -5 ± 1 | 48 ± 1
CN1COCCN1C#N -> C/N=C\OCCN=C=N | -15 ± 1 | 71 ± 1
CN1COCCN1C#N -> C=COCN(C)N=C=N | +21 ± 1 | 73 ± 1
CN1COCCN1C#N -> C=CN(C#N)N(C)CO | +9 ± 1 | 90 ± 1
CN1COCCN1C#N -> CN1C2OCCN1C2=N | +25 ± 1 | 105 ± 1
C[C@H]1CN[C@H](Cl)/C(=N/O)C=N1 -> CC1CN=C/C(=N/O)C=N1.Cl | +14 ± 1 | 23 ± 1
C[C@H]1CN[C@H](Cl)/C(=N/O)C=N1 -> CC(C/N=C\Cl)NC=C=NO | +31 ± 1 | 75 ± 1
C[C@H]1CN[C@H](Cl)/C(=N/O)C=N1 -> CC(C=N)/N=C\C(=C\Cl)NO | +20 ± 1 | 76 ± 1
C[C@H]1CN[C@H](Cl)/C(=N/O)C=N1 -> C[C@H]1C[NH2+][C@H](Cl)/C(=N/[O-])C=N1 | +42 ± 1 | 80 ± 1
CC1=CN(C=O)S1.NC(=O)O -> C[C@H]1SN(C=O)[C@@H]1OC(N)=O | -17 ± 1 | 29 ± 1
CC1=CN(C=O)S1.NC(=O)O -> CC1=CN(C(O)NC(=O)O)S1 | -2 ± 1 | 39 ± 1
CC1=CN(C=O)S1.NC(=O)O -> CC1(OC(=N)O)CN(C=O)S1 | +6 ± 1 | 43 ± 1
C/C=C(/O)SS.CC1(C(=O)Cl)OC=NO1 -> C[C@H](C(=O)SS)[C@H]1NO[C@](C)(C(=O)Cl)O1 | -28 ± 1 | 19 ± 1